Computed activation energies (gas phase, no zero-point energy; closed-shell steps only; ±0.6 kcal/mol)

**C=CCC/C(=N\C)B(O)O**

| product | barrier (kcal/mol) | kind |
|---|---|---|
| C=NC1(B(O)O)CCCC1 | 44.1 |  |
| C/N=C1\CCCCOB1O | 71.0 |  |
| C=C(NC)B(O)O.C=C=C | 74.7 |  |
| CN1CCCC=C1B(O)O | 75.1 |  |

**C/N=C(\C)c1ccc(C#N)cc1**

| product | barrier (kcal/mol) | kind |
|---|---|---|
| C/N=C1\C[C@]12C=C[C@H](C#N)C=C2 | 98.4 |  |

**C/N=C(/C)C(C)C**

| product | barrier (kcal/mol) | kind |
|---|---|---|
| C=C(NC)C(C)C | 64.1 | [1,3] hydrogen shift |

**C/N=C/C[Si](C)(C)C**

| product | barrier (kcal/mol) | kind |
|---|---|---|
| C=CN(C)[Si](C)(C)C | 35.0 | [1,3] shift of a group |
| CN/C=C\[Si](C)(C)C | 60.2 | [1,3] hydrogen shift |
| C=C=NC.C[SiH](C)C | 78.3 |  |
| CC1C[Si](C)(C)N1C | 85.4 |  |
| C/C=N/C.C=[Si](C)C | 91.5 |  |